Easiest reactions found, calculated (gas phase, electronic energies; products apart; closed-shell steps only; ±2 kJ/mol)

CC(C)[C@H](F)[C@H](C)N
  CC(C)=CC(C)N.F   barrier 253 kJ/mol, reaction energy 59 kJ/mol
  C=CC(F)C(C)C.N   barrier 301 kJ/mol, reaction energy 76 kJ/mol
  CC(C)CF.CC=N   barrier 439 kJ/mol, reaction energy 88 kJ/mol
  CC(C)C(F)CCN   barrier 517 kJ/mol, reaction energy 12 kJ/mol